N#Cc1ccc(C2C=CCC2)cc1 with 5 partners: lowest calculated barriers found (electronic energies, gas phase; relative to separate molecules; closed-shell steps only; ±1 kcal/mol)

| partner | products | barrier (kcal/mol) | reaction energy (kcal/mol) |
|---|---|---|---|
| phosphaethene | N#C[C@@]12C=C[C@@]([C@H]3C=CCC3)(C=C1)CP2 | 21 | -4 |
| hydrogen chloride | N#Cc1ccc([C@H]2CC[C@H](Cl)C2)cc1 | 40 | -18 |
| hydrogen cyanide | N#Cc1ccc([C@H]2CC=C[C@H]2C=N)cc1 | 41 | -8 |
| hydrogen fluoride | N#Cc1ccc([C@H]2CC[C@@H](F)C2)cc1 | 44 | -14 |
| ammonia | N=C(N)c1ccc(C2C=CCC2)cc1 | 56 | -10 |